Lowest calculated barriers found (electronic energies, gas phase; reactants and products apart; machine-learned potential, ±0.03 eV)

# CC#COCN.O=C1CC=C1Cl

| product | reaction energy (eV) | barrier (eV) |
|---|---|---|
| C/C=C(\OCN)C1(Cl)C=CC1=O | -1.85 | 1.62 |

# SCOCC1CCCO1

| product | reaction energy (eV) | barrier (eV) |
|---|---|---|
| C=S.OCC1CCCO1 | +0.74 | 1.76 |
| OCCC/C=C\OCS | +0.42 | 3.07 |
| OC1CCCSCOC1 | -0.24 | 3.15 |
| C=CCC(O)COCS | +0.36 | 3.66 |
| OCC/C=C/COCS | +0.49 | 3.76 |